Calculated relative energies of isomers, kcal/mol (gas phase, electronic energies; best shapes found; ±0.5 kcal/mol)

| isomer | energy |
|---|---|
| CSCCC(=O)O | 0 |
| OC1(O)CCSC1 | 6 |
| CSCC=C(O)O | 23 |
| CSC1CC1(O)O | 37 |

---

| isomer | energy |
|---|---|
| CPC(=N)SCBr | 0 |
| CC1(SCBr)NP1 | 9 |
| C/C(=[NH+]/[PH-])SCBr | 18 |

---

| isomer | energy |
|---|---|
| N#CCOC(C=O)CBr | 0 |
| N#CCO[C@H]1CO[C@H]1Br | 16 |
| C=C=NC(Br)OCC=O | 23 |

---

| isomer | energy |
|---|---|
| CC1=N[C@]23CCC[C@H]2[C@@H]3C1 | 0 |
| C=C(C)/N=C1\C=CCCC1 | 6 |
| CC(C)=NC1=C=CCCC1 | 45 |

---

| isomer | energy |
|---|---|
| C/C(F)=C(/C)C=O | 0 |
| C=C(F)C(C)C=O | 7 |
| C=C(F)/C(C)=C\O | 9 |
| CC1=C(F)CC1O | 20 |

---

| isomer | energy |
|---|---|
| CO[SiH2]C(C)C(=O)C=N | 0 |
| CO[SiH2]C(C)C(O)=C=N | 24 |
| CO[SiH2][C@H](C)[C@]1(O)C=N1 | 30 |